Loss of formaldehyde, calculated reaction energy and barrier (gas phase, electronic energies; products apart, ions in contact; closed-shell steps only; ±0.6 kcal/mol)

(reaction energy, barrier; kcal/mol)
COC[NH+]1CC1SC → C=O.C[S+](C)C1CN1: 15.0, 76.9
COC(O)(C=S)OCON → C=O.NOCO/C(O)=C/S: 17.9, 40.6
CCC/C(NC)=C(/Cl)SCO → C=O.CCC/C([NH2+]C)=C(\[S-])Cl: 41.7, 53.1
CC(C)(Cl)C(F)CO → C=O.CC(C)(Cl)CF: 20.0, 106.6
C=C(CC)C(Cl)OC → C=O.CC/C(C)=C/Cl: 11.5, 54.6
C#CC(N=O)(OC)OC → C#C/C(=N\O)OC.C=O: -8.8, 39.9